Calculated relative energies of isomers, eV (electronic energies, gas phase; best shapes found)

CCC(C)(C=O)SN  0.00
C=C(C)C(O)SNC  0.76 ± 0.02
CN1SC(O)C1(C)C  0.85 ± 0.03
CNSC1OC1(C)C  1.18 ± 0.02

---

CC1=C(C)C(S)CC1=O  0.00
C[C@@H]1C(=O)C[C@H]2S[C@@]12C  0.17 ± 0.03
CC1=C(O)CC(S)=C1C  0.62 ± 0.03
CC(=O)/C(C)=C(/C)C=S  1.01 ± 0.03
CC(=C=O)[C@@]1(C)S[C@H]1C  1.19 ± 0.03
C=C(O)/C(C)=C(/C)C=S  1.39 ± 0.03
C/C=C(\C)C(S)C=C=O  1.46 ± 0.03
CC1=C([O-])CC(=[SH+])C1C  2.58 ± 0.09